Loss of methanethiol, calculated barrier and reaction energy (gas phase, electronic energies; products apart; closed-shell steps only)

(barrier, reaction energy; kcal/mol)
CSC1CCC(=O)PN1C>>CS.C[N+]1=CCCC([O-])=P1  35.4 ± 0.7  +23.4 ± 0.7
CS[C@@H](S)[C@]1(C)C[C@@H]1C>>CS.C[C@H]1C[C@@]1(C)C=S  40.1 ± 0.6  +18.6 ± 0.6
C=CC(CBr)(OC)SC>>C=C/C(=C\Br)OC.CS  62.0 ± 2.1  +20.7 ± 0.6
CSC(C)(C)CCl>>C=C(C)CCl.CS  66.1 ± 0.5  +24.1 ± 0.5
NC1=CCNC1CS>>CS.Nc1cc[nH]c1  67.0 ± 0.6  +3.2 ± 0.6
CNCC(C)(Br)SC>>C=C(Br)CNC.CS  72.7 ± 2.1  +25.4 ± 0.6
CSCC(C)/C=C/N>>C=C(C)/C=C/N.CS  74.8 ± 0.6  +16.7 ± 0.6
COC(O)(CS)CCN>>COC(=O)CCN.CS  80.5 ± 0.6  -1.2 ± 0.6
CCC[C@@H](C)[C@@H](N)CS>>CCC/C(C)=C\N.CS  87.4 ± 0.6  +18.6 ± 0.6
CC[Si@@](O)(OC)[C@@H](O)CS>>CC[Si](O)(C=O)OC.CS  95.3 ± 0.7  +21.6 ± 0.7
CCC[C@@H](C)[C@@H](N)CS>>CCCC(C)C=N.CS  110.0 ± 0.6  +17.9 ± 0.6